Calculated start, saddle point and product (electronic energies, gas phase; from a machine-learned potential, ±0.7 kcal/mol)

C=C(N)NC#CC#C[SiH3] → C/C(N)=N/C#CC#C[SiH3] ([1,3] hydrogen shift)

Reactant (Å):
C 0.109 -3.666 -1.838
C -0.116 -2.558 -1.122
N -1.354 -2.107 -0.695
N 0.953 -1.773 -0.654
C 0.804 -0.553 -0.142
C 0.625 0.551 0.330
C 0.433 1.794 0.858
C 0.254 2.909 1.324
Si 0.002 4.578 1.993
H -0.713 -4.276 -2.174
H 1.115 -3.983 -2.063
H -1.429 -1.106 -0.602
H -2.118 -2.498 -1.217
H 1.875 -2.062 -0.930
H -1.217 4.594 2.819
H -0.143 5.540 0.888
H 1.164 4.950 2.818

Transition state (Å), 49.0 kcal/mol above it:
C 0.292 -3.642 -1.632
C -0.341 -2.510 -1.028
N -1.627 -2.189 -0.913
N 0.647 -1.801 -0.450
C 0.564 -0.523 -0.073
C 0.540 0.620 0.342
C 0.499 1.901 0.808
C 0.455 3.046 1.231
Si 0.397 4.738 1.887
H -0.258 -4.572 -1.719
H 0.847 -3.372 -2.525
H -1.915 -1.435 -0.312
H -2.314 -2.668 -1.460
H 1.312 -2.841 -0.764
H -0.784 4.883 2.755
H 0.309 5.701 0.777
H 1.617 4.999 2.669

Product (Å), at -18.8 kcal/mol:
C 0.436 -3.663 -1.639
C 0.166 -2.305 -1.078
N -1.068 -1.799 -1.268
N 1.117 -1.677 -0.455
C 0.838 -0.466 0.021
C 0.626 0.645 0.474
C 0.393 1.888 0.987
C 0.170 2.998 1.443
Si -0.150 4.645 2.131
H -0.311 -4.376 -1.293
H 0.397 -3.632 -2.728
H -1.294 -0.891 -0.898
H -1.779 -2.331 -1.729
H 1.421 -3.986 -1.326
H -1.383 4.612 2.938
H -0.313 5.618 1.037
H 0.979 5.056 2.983

Bond lengths, start to saddle to product (Å; atoms in order): N4-H14 1.00, 1.27, 2.49; C1-H14 2.55, 1.56, 1.08


O=C1OC[C@@H]2O[C@@]1(Cl)C2=S → O=C1OC[C@@H]2O[C@@]3(Cl)S[C@@]123

Reactant (Å):
O -1.297 -1.239 -2.031
C -0.719 -0.795 -1.091
O 0.368 -1.411 -0.572
C 1.049 -0.864 0.570
C 0.417 0.439 1.001
O -1.022 0.209 1.061
C -1.081 0.506 -0.352
Cl -2.542 1.232 -0.894
C 0.192 1.323 -0.203
S 0.861 2.584 -0.903
H 0.973 -1.599 1.369
H 2.091 -0.721 0.290
H 0.834 0.858 1.912

Transition state (Å), 37.4 kcal/mol above it:
O -0.701 -0.603 -2.335
C -0.240 -0.499 -1.260
O 0.434 -1.415 -0.566
C 1.024 -0.930 0.649
C 0.340 0.357 0.973
O -1.118 0.104 1.193
C -1.343 0.748 0.037
Cl -2.867 1.016 -0.570
C -0.001 1.088 -0.330
S 0.874 2.145 -1.284
H 0.881 -1.697 1.404
H 2.083 -0.747 0.473
H 0.755 0.953 1.776

Product (Å), at 3.5 kcal/mol:
O 0.130 -0.467 -2.676
C 0.263 -0.409 -1.494
O 0.584 -1.480 -0.718
C 0.590 -1.167 0.694
C 0.576 0.358 0.824
O -0.644 0.891 1.414
C -1.125 1.180 0.124
Cl -2.768 0.802 -0.183
C 0.125 0.746 -0.571
S -0.259 2.474 -0.784
H -0.298 -1.595 1.152
H 1.484 -1.618 1.113
H 1.460 0.807 1.262

Changing bonds at start, saddle and product (Å; atoms numbered as listed): C2-C7 1.54, 2.11, 2.66; C2-C9 2.47, 1.85, 1.49; C7-S10 2.90, 2.94, 1.80


CC(C)(C)[SH+]Cc1cccs1 → C.CC(C)=[S+]Cc1cccs1 (loss of methane)

Reactant (Å):
C -1.118 0.488 0.021
S 0.493 -0.154 0.631
C -2.172 -0.494 0.370
C -2.914 -0.553 1.522
C -3.806 -1.654 1.533
C -3.713 -2.412 0.399
S -2.555 -1.791 -0.693
H -1.025 0.663 -1.048
H -1.254 1.433 0.542
H 0.424 -1.353 0.028
H -2.831 0.169 2.321
H -4.491 -1.871 2.336
H -4.279 -3.289 0.135
C 1.665 0.292 -1.852
C 1.848 0.608 -0.377
C 1.784 2.102 -0.087
C 3.119 -0.021 0.182
H 2.493 0.746 -2.395
H 1.690 -0.781 -2.041
H 0.745 0.707 -2.260
H 1.847 2.310 0.980
H 0.881 2.558 -0.490
H 2.639 2.574 -0.570
H 3.253 0.215 1.237
H 3.966 0.384 -0.369
H 3.126 -1.104 0.055

Transition state (Å), 58.6 kcal/mol above it:
C -1.085 0.477 0.304
S 0.513 -0.308 0.768
C -2.158 -0.496 0.637
C -2.923 -0.536 1.771
C -3.820 -1.637 1.782
C -3.708 -2.410 0.662
S -2.522 -1.808 -0.412
H -1.065 0.713 -0.761
H -1.196 1.395 0.875
H 1.082 -0.334 -0.898
H -2.852 0.197 2.561
H -4.517 -1.844 2.578
H -4.264 -3.295 0.403
C 1.640 0.056 -2.043
C 1.782 0.550 -0.329
C 1.616 2.045 -0.389
C 3.125 0.027 0.124
H 2.616 0.422 -2.335
H 1.588 -1.018 -2.249
H 0.830 0.603 -2.511
H 1.754 2.432 0.620
H 0.633 2.343 -0.744
H 2.373 2.479 -1.040
H 3.285 0.336 1.155
H 3.917 0.443 -0.495
H 3.170 -1.060 0.080

Product (Å), at 10.6 kcal/mol:
C -0.948 0.535 0.409
S 0.639 -0.249 0.902
C -2.016 -0.474 0.617
C -2.840 -0.596 1.704
C -3.719 -1.703 1.593
C -3.533 -2.401 0.433
S -2.302 -1.717 -0.536
H -0.843 0.836 -0.631
H -1.092 1.408 1.042
H 0.689 -1.244 -2.187
H -2.825 0.086 2.542
H -4.459 -1.966 2.332
H -4.063 -3.271 0.087
C 1.022 -0.390 -2.772
C 1.862 0.777 0.537
C 1.708 2.131 -0.043
C 3.235 0.291 0.840
H 2.072 -0.187 -2.565
H 0.910 -0.615 -3.827
H 0.422 0.488 -2.540
H 2.036 2.852 0.711
H 0.698 2.374 -0.348
H 2.387 2.234 -0.890
H 3.740 1.022 1.472
H 3.796 0.232 -0.095
H 3.240 -0.681 1.326

Bond lengths, start to saddle to product (Å; atoms in order): S2-H10 1.34, 1.76, 3.25; C14-C15 1.52, 1.79, 3.61; H10-C14 2.79, 1.33, 1.09